Computed barriers for different R in [R]CC(=O)O with formonitrile oxide ([3+2] cycloaddition) (electronic energies, gas phase; relative to separate molecules; lowest routes found; machine-learned potential, ±3 kJ/mol)

R = aminomethyl: C#[N+][O-].NCCC(=O)O → NCCC1(O)OC=NO1

| R | barrier relative to R = H (kJ/mol) | reaction energy (kJ/mol) |
|---|---|---|
| bromo | -10 | -111 |
| mercapto | -6 | -111 |
| formyl | -5 | -104 |
| cyano | -10 | -111 |
| acetyl | 1 | -112 |
| aminomethyl | 3 | -97 |
| 2-thienyl | -8 | -113 |
| 4-fluorophenyl | -8 | -112 |
| H | 0 | -104 |
| carboxymethyl | -2 | -106 |
(R = H: 94 kJ/mol)